Calculated start, saddle point and product (gas phase, electronic energies; from a machine-learned potential, ±0.03 eV)

C#C/C(CN=C=O)=N/N → C#CC(=C)N=N.N=C=O (loss of isocyanic acid)

Start (Å)
C 0.39 -2.76 -1.30
C -0.06 -1.72 -0.90
C -0.52 -0.49 -0.33
C 0.01 -0.10 1.03
N 0.77 1.14 0.99
C 1.91 1.39 0.68
O 2.98 1.76 0.41
N -1.38 0.21 -0.98
N -1.82 1.36 -0.38
H 0.76 -3.68 -1.69
H 0.61 -0.91 1.44
H -0.84 0.07 1.70
H -1.12 1.86 0.14
H -2.28 1.93 -1.07

Saddle point (Å), 1.86 eV above the start
C 0.56 -2.71 -1.51
C 0.04 -1.80 -0.92
C -0.56 -0.72 -0.20
C -0.21 -0.38 1.08
N 0.50 1.81 0.88
C 1.68 1.75 0.66
O 2.85 1.71 0.48
N -1.49 0.03 -0.88
N -1.63 1.20 -0.39
H 1.01 -3.52 -2.03
H 0.61 -0.88 1.57
H -0.89 0.18 1.69
H -0.78 1.63 0.22
H -2.29 1.76 -0.91

Product (Å), 0.73 eV from the start
C 0.48 -2.81 -1.63
C -0.04 -1.98 -0.93
C -0.64 -0.96 -0.13
C -0.40 -0.79 1.18
N 0.63 2.54 0.87
C 1.81 2.39 0.65
O 2.97 2.34 0.55
N -1.63 -0.18 -0.82
N -1.58 1.03 -0.54
H 0.93 -3.55 -2.25
H 0.29 -1.43 1.70
H -0.92 -0.02 1.73
H -0.12 2.03 0.41
H -2.35 1.48 -1.04

Changing bonds at start, saddle and product (Å; atoms numbered as listed): C4–N5 1.46, 2.31, 3.50; N9–H13 1.01, 1.13, 2.01; N5–H13 2.19, 1.45, 1.02